[1,6] hydrogen shift, calculated (gas phase, no zero-point energy; closed-shell steps only)

(barrier, reaction energy; kcal/mol)
- C=C(Cl)C1=C(N2C=CC2)C1 → C/C(Cl)=C1/C/C1=[N+]1\C=C[CH-]1: 59.6 ± 0.8, +39.8 ± 2.1
- C=NC(=C)C(=C)NCC → C=C([N-]C)C(=C)/[NH+]=C/C: 53.0 ± 2.1, +52.3 ± 2.1
- CP/C=C(\Br)C=C=N → C/P=C/C(Br)=C\[C]N: 50.1 ± 0.7, +25.7 ± 0.6
- CC#CS/C=C1/CN1 → C/C=[C-]/[S+]=C\C1=NC1: 31.3 ± 0.6, +22.6 ± 0.6